Substituent effects on [R]CN=C with methoxide (hydrogen transfer between molecules), calculated (electronic energies, gas phase; relative to the pair in contact; products in contact; lowest routes found; ±0.4 kcal/mol)

R = allyl: C=CCCN=C.C[O-] → C=CC[CH-]N=C.CO

barrier relative to R = H, reaction energy (kcal/mol)
methyl: 3.0, 5.0
H: 0.0, 0.4
allyl: 5.9, 5.9
fluoro: -1.7, -1.3
methoxymethyl: -0.6, -0.4
amino: 13.4, 16.7
(R = H: 4.2 kcal/mol)